Isomers by computed energy, kcal/mol (electronic energies, gas phase; best shapes found)

| isomer | energy |
|---|---|
| O[C@H]1CC(Cl)=N[C@@H]1O | 0.0 |
| N=C(Cl)CC(O)C=O | 3.3 ± 0.6 |
| C/C(Cl)=N\C(O)C=O | 10.0 ± 0.6 |
| O=CC/C(Cl)=N\CO | 15.5 ± 0.6 |

---

| isomer | energy |
|---|---|
| N/C=N\N=C(/N)CON | 0.0 |
| N=C1NN[C@H](N)[C@H]1ON | 8.9 ± 0.6 |
| N/C=N\N/C(N)=C/ON | 19.9 ± 0.6 |

---

| isomer | energy |
|---|---|
| CN1P[C@H]2C[C@]1(Cl)O[C@@H]2[SiH3] | 0.0 |
| CN(P)C1(Cl)CC=C([SiH3])O1 | 3.5 ± 0.7 |
| C/N=C(/Cl)C/C=C(/[SiH3])OP | 14.4 ± 0.7 |
| CN(P)/C(Cl)=C\CC(=O)[SiH3] | 16.7 ± 0.7 |
| CN(P)C(Cl)/C=C\C(=O)[SiH3] | 17.9 ± 0.7 |

---

| isomer | energy |
|---|---|
| C/C(O)=N/C(=O)C(=O)C=O | 0.0 |
| CC(=O)/N=C(\O)C(=O)C=O | 1.1 ± 0.7 |
| C=C(O)NC(=O)C(=O)C=O | 7.2 ± 0.7 |
| C[C@]1(O)N=C2O[C@@H](O1)C2=O | 63.4 ± 0.7 |

---

| isomer | energy |
|---|---|
| C/C=C1\CSN(C=O)C1Br | 0.0 |
| C/C=C(\C=S)C(Br)/N=C\O | 10.2 ± 0.7 |
| C=CC(=C)C(Br)N(S)C=O | 14.5 ± 0.7 |
| CC1OC=NSC/C1=C\Br | 15.4 ± 0.7 |

---

| isomer | energy |
|---|---|
| CC(=C\O)/N=C/N | 0.0 |
| C/C(=C\O)NC=N | 1.2 ± 0.5 |
| C/C(CO)=N\C=N | 2.4 ± 0.5 |

---

| isomer | energy |
|---|---|
| C/C=C/C(=O)CC | 0.0 |
| C/C=C(/C=O)CC | 2.4 ± 0.3 |
| C/C=C(\C=O)CC | 5.1 ± 0.3 |
| CC[C@]12O[C@H]1[C@H]2C | 59.3 ± 0.3 |
| CC[C@H]1O[C][C@H]1C | 67.9 ± 0.3 |

---

| isomer | energy |
|---|---|
| Cl[C@@H]1N[C@H]2OC[C@@H]1O2 | 0.0 |
| OCN1OC=CC1Cl | 38.0 ± 0.6 |
| Cl[C@H]1[C@@H]2CON1CO2 | 41.0 ± 0.6 |

---

| isomer | energy |
|---|---|
| N[C@]1(CBr)C(=O)CN[C@H]1F | 0.0 |
| N[C@]1(CF)C(=O)CN[C@H]1Br | 2.2 ± 0.7 |
| N[C@]1(CF)C(O)=CN[C@H]1Br | 13.2 ± 0.7 |
| N/C(CF)=C(\Br)NCC=O | 17.6 ± 0.7 |
| N[C@@]1(CF)[C@H](Br)N2C[C@@]21O | 39.7 ± 0.7 |
| N[C@]1(CF)[C@@H]([O-])C=[NH+][C@H]1Br | 54.0 ± 0.7 |

---

| isomer | energy |
|---|---|
| CC(CCS)OBC(N)=C(Cl)Cl | 0.0 |
| CCCCSOBC(N)=C(Cl)Cl | 18.5 ± 0.8 |
| CC1CCS[O+]1[BH2-]C(N)=C(Cl)Cl | 48.7 ± 0.8 |